Calculated reaction path (gas phase, electronic energies; ±1.3 kcal/mol)

CC(=C=CCCl)ON → CC#CCCCl.N=O

16
reactant, positions in Å
C 1.605 0.969 1.645
C 0.674 0.882 0.483
C -0.276 -0.014 0.331
C -1.190 -0.938 0.163
C -0.913 -2.219 -0.556
Cl -1.740 -2.214 -2.153
O 0.932 1.878 -0.427
N 0.085 1.874 -1.570
H 1.495 1.936 2.134
H 2.634 0.880 1.302
H 1.393 0.180 2.360
H -2.203 -0.793 0.522
H -1.303 -3.079 -0.022
H 0.146 -2.345 -0.749
H -0.863 1.947 -1.204
H 0.149 0.933 -1.956

16
transition state, 48.6 kcal/mol above the reactant
C 1.854 0.970 1.924
C 0.736 0.395 1.188
C -0.246 -0.253 0.827
C -1.231 -0.547 -0.112
C -1.060 -1.791 -0.944
Cl -1.874 -1.605 -2.526
O 0.625 1.739 -0.522
N -0.167 1.324 -1.424
H 1.731 2.049 1.985
H 2.792 0.763 1.413
H 1.902 0.561 2.932
H -2.261 -0.324 0.155
H -1.507 -2.660 -0.468
H -0.010 -1.985 -1.140
H -1.000 0.569 -0.933
H 0.340 0.674 -2.056

16
product, 20.3 kcal/mol relative to the reactant
C 1.785 0.377 1.841
C 0.656 0.048 0.973
C -0.284 -0.218 0.263
C -1.408 -0.608 -0.589
C -1.139 -1.960 -1.230
Cl -2.511 -2.444 -2.261
O 1.232 3.418 0.255
N 0.723 3.042 -0.779
H 2.004 1.441 1.791
H 2.674 -0.174 1.537
H 1.560 0.120 2.874
H -2.322 -0.662 0.002
H -1.011 -2.732 -0.478
H -0.258 -1.926 -1.862
H -1.575 0.134 -1.370
H 0.497 2.023 -0.669

Bond lengths, start to saddle to product (Å; atoms in order): C2-O7 1.37, 2.18, 3.49; N8-H15 1.02, 1.23, 3.75; C4-H15 3.21, 1.40, 1.09